Easiest reactions found, calculated (electronic energies, gas phase; products apart; closed-shell steps only)

reactant: CC(P)OC(C)(C)O
product: CC(C)=O.CC(O)P
barrier: 43.9 ± 0.6 kcal/mol
reaction energy: 9.7 ± 0.6 kcal/mol

reactant: CC(P)OC(C)(C)O
product: CC(C)(O)O.CC=P
barrier: 50.9 ± 0.6 kcal/mol
reaction energy: 11.3 ± 0.6 kcal/mol

reactant: CC(P)OC(C)(C)O
product: C=C(C)OC(C)P.O
barrier: 66.3 ± 0.6 kcal/mol
reaction energy: 17.5 ± 0.6 kcal/mol

reactant: CC(P)OC(C)(C)O
product: CC1OC(C)(C)OP1.[H][H]
barrier: 72.0 ± 0.6 kcal/mol
reaction energy: 5.7 ± 0.6 kcal/mol

reactant: C=NC1=NC(CC)C1
product: C=NC(=C)/N=C/CC
barrier: 34.0 ± 0.6 kcal/mol
reaction energy: -2.9 ± 0.6 kcal/mol

reactant: C=NC1=NC(CC)C1
product: C=C.C=NC1CC=N1
barrier: 65.6 ± 0.6 kcal/mol
reaction energy: 33.8 ± 0.6 kcal/mol

reactant: C=NC1=NC(CC)C1
product: C/N=C1/C[C@H]2[C@H](C)N12
barrier: 85.0 ± 0.6 kcal/mol
reaction energy: 11.7 ± 0.6 kcal/mol

reactant: CS/C=C1\CCOCO1
product: CSC1COCCC1=O
barrier: 65.9 ± 0.7 kcal/mol
reaction energy: -16.3 ± 0.6 kcal/mol

reactant: CS/C=C1\CCOCO1
product: CSC#CCCOCO
barrier: 73.1 ± 0.6 kcal/mol
reaction energy: 24.5 ± 0.6 kcal/mol

reactant: CS/C=C1\CCOCO1
product: C=O.CSC1CCC1=O
barrier: 74.4 ± 2.1 kcal/mol
reaction energy: 16.8 ± 0.6 kcal/mol

reactant: CS/C=C1\CCOCO1
product: CSC=C=CCOCO
barrier: 86.0 ± 0.6 kcal/mol
reaction energy: 26.9 ± 0.6 kcal/mol

reactant: CS/C=C1\CCOCO1
product: CS/C=C\CCOC=O
barrier: 90.3 ± 0.6 kcal/mol
reaction energy: -12.7 ± 0.6 kcal/mol

reactant: C/C=C(\O)OC(C)C(=O)O
product: C[C@H]1C(=O)O[C@@H](C)C1(O)O
barrier: 34.9 ± 0.4 kcal/mol
reaction energy: -19.4 ± 0.4 kcal/mol

reactant: C/C=C(\O)OC(C)C(=O)O
product: C[C@H]1O[C@H](O)[C@@H](C)OC1=O
barrier: 75.8 ± 0.4 kcal/mol
reaction energy: -4.6 ± 0.4 kcal/mol

reactant: CCC(=C=O)OC(F)CNN
product: CCC(=C=O)OC(F)C=N.N
barrier: 69.6 ± 0.8 kcal/mol
reaction energy: -8.2 ± 0.8 kcal/mol

reactant: C=NC(=N)OC(=C)C
product: CC(=O)CCN=C=N
barrier: 30.9 ± 0.6 kcal/mol
reaction energy: -18.9 ± 0.6 kcal/mol

reactant: C=NC(=N)OC(=C)C
product: C=NC#N.CC(C)=O
barrier: 37.4 ± 0.6 kcal/mol
reaction energy: 2.0 ± 0.6 kcal/mol

reactant: C=NC(=N)OC(=C)C
product: C#CC.C=NC(N)=O
barrier: 48.2 ± 0.6 kcal/mol
reaction energy: 11.0 ± 0.6 kcal/mol

reactant: C=NC(=N)OC(=C)C
product: C=C=C.C=NC(N)=O
barrier: 52.0 ± 0.6 kcal/mol
reaction energy: 12.4 ± 0.6 kcal/mol